Calculated reactions, lowest barriers found (electronic energies, gas phase; reactants and products apart; closed-shell steps only; machine-learned potential, ±3 kJ/mol)

Reactant: BO.Fc1ccc(-c2ccc[nH]2)cc1
Product: OB[C@@H]1C=C[C@@H](c2ccc(F)cc2)N1
Reaction energy: -17 kJ/mol
Barrier: 171 kJ/mol

Reactant: BO.Fc1ccc(-c2ccc[nH]2)cc1
Product: OBC1(c2ccc(F)cc2)C=CCN1
Reaction energy: -13 kJ/mol
Barrier: 172 kJ/mol

Reactant: BO.Fc1ccc(-c2ccc[nH]2)cc1
Product: BOC1(c2ccc(F)cc2)CC=CN1
Reaction energy: 38 kJ/mol
Barrier: 185 kJ/mol

Reactant: BO.Fc1ccc(-c2ccc[nH]2)cc1
Product: OBC1C=C(c2ccc[nH]2)CC=C1F
Reaction energy: -8 kJ/mol
Barrier: 194 kJ/mol

Reactant: C=C(Cl)C(C)(O)/C(Br)=C\C
Product: C=C[C@@]1(Br)[C@@](C)(O)[C@]1(C)Cl
Reaction energy: 34 kJ/mol
Barrier: 180 kJ/mol

Reactant: C=C(Cl)C(C)(O)/C(Br)=C\C
Product: C=C(Cl)C(=C)/C(Br)=C\C.O
Reaction energy: 36 kJ/mol
Barrier: 298 kJ/mol

Reactant: C=C(Cl)C(C)(O)/C(Br)=C\C
Product: C#CCl.CC/C(Br)=C(/C)O
Reaction energy: 171 kJ/mol
Barrier: 326 kJ/mol

Reactant: C=C(Cl)C(C)(O)/C(Br)=C\C
Product: C/C=C/Br.C=C(Cl)C(C)=O
Reaction energy: 37 kJ/mol
Barrier: 329 kJ/mol

Reactant: C=C(Cl)C(C)(O)/C(Br)=C\C
Product: C/C=C(/Br)C(C)(O)/C=C\Cl
Reaction energy: 11 kJ/mol
Barrier: 407 kJ/mol

Reactant: CC1=NCCC(=S)N1C
Product: CC1=NCC=C(S)N1C
Reaction energy: 75 kJ/mol
Barrier: 248 kJ/mol

Reactant: CC1=NCCC(=S)N1C
Product: CC1=[N+](C)C([S-])=CCN1
Reaction energy: 106 kJ/mol
Barrier: 259 kJ/mol

Reactant: CC1=NCCC(=S)N1C
Product: C=C1NCCC(=S)N1C
Reaction energy: 41 kJ/mol
Barrier: 268 kJ/mol

Reactant: CC1=NCCC(=S)N1C
Product: C=C=NCCC(=S)NC
Reaction energy: 123 kJ/mol
Barrier: 281 kJ/mol

Reactant: Brc1ccc[nH]1.CC(=O)O
Product: CC(=O)OC1CC=C(Br)N1
Reaction energy: 14 kJ/mol
Barrier: 146 kJ/mol

Reactant: Brc1ccc[nH]1.CC(=O)O
Product: CC(=O)OC1(Br)CC=CN1
Reaction energy: 6 kJ/mol
Barrier: 150 kJ/mol

Reactant: Brc1ccc[nH]1.CC(=O)O
Product: CC(=O)OC1C=C(Br)NC1
Reaction energy: 29 kJ/mol
Barrier: 157 kJ/mol

Reactant: Brc1ccc[nH]1.CC(=O)O
Product: C[C@@]1(O)O[C@H]2C=C[C@]1(Br)N2
Reaction energy: 109 kJ/mol
Barrier: 168 kJ/mol

Reactant: Brc1ccc[nH]1.CC(=O)O
Product: CC(O)(O)C1C=CN=C1Br
Reaction energy: 65 kJ/mol
Barrier: 183 kJ/mol

Reactant: Brc1ccc[nH]1.CC(=O)O
Product: C=C(O)OC1CC=C(Br)N1
Reaction energy: 125 kJ/mol
Barrier: 230 kJ/mol